Isomers, calculated energies in kJ/mol (electronic energies, gas phase; best shapes found; ±3 kJ/mol)

isomer,energy
C#C/C(C)=C1\CNC1=S,0
C=C=C(C)C(=C=S)C=N,23
C=C=C(C)C1=CNC1=S,62
C=C=C(C)C1=C(S)N=C1,169

isomer,energy
C=C(C)C(=C)N(C)O,0
CC1CC/C1=[N+](\C)[O-],5
CC1=C(N(C)O)CC1,24

isomer,energy
CC(=S)CCOCO,0
C/C(S)=C/COCO,12
C=CC(C)(S)OCO,23

isomer,energy
COC(C)(Br)C(C)(C)C,0
COC(C)(Br)CC(C)C,4
COC(C)(C)C(C)(C)Br,11